Computed reactions, easiest found (gas phase, no zero-point energy; reactants and products apart; closed-shell steps only)

reaction, barrier, reaction energy (eV)
C=C=C(CCN)C(N)(O)CC>>C=C=C(CCN)C(=O)CC.N  1.82 ± 0.03  0.23 ± 0.03
C=C=C(CCN)C(N)(O)CC>>C=C=C(CCN)C(=N)CC.O  2.32 ± 0.03  0.48 ± 0.03
C=C=C(CCN)C(N)(O)CC>>C/C=C(\N)O.CC#CCCN  2.81 ± 0.03  0.92 ± 0.03
C=C=C(CCN)C(N)(O)CC>>C=C=C(CCN)C(N)=O.CC  3.42 ± 0.03  -0.13 ± 0.03
C=C=C(CCN)C(N)(O)CC>>C=C=C(C)C(N)(O)CC.C=N  4.47 ± 0.03  1.07 ± 0.03
N/N=C1\BOC=N1>>N=NC1BOC=N1  2.14 ± 0.02  0.56 ± 0.02
N/N=C1\BOC=N1>>[C-]#[N+]/C(BO)=N/N  2.37 ± 0.02  0.59 ± 0.02
COC1=C(S)C=NC1S>>COC1=C(S)C=[NH+]C1[S-]  1.18 ± 0.03  0.44 ± 0.03
COC1=C(S)C=NC1S>>COC1(S)C=NC=C1S  1.23 ± 0.03  0.23 ± 0.03
COC1=C(S)C=NC1S>>COC1C(S)=CN=C1S  1.44 ± 0.03  0.13 ± 0.03
COC1=C(S)C=NC1S>>COc1c(S)c[nH]c1S  1.62 ± 0.03  -0.54 ± 0.03
COC1=C(S)C=NC1S>>COc1cn(S)cc1S  1.71 ± 0.03  0.06 ± 0.03
COC1=C(S)C=NC1S>>C[SH+]C1=C([O-])C(S)N=C1  2.24 ± 0.09  0.64 ± 0.03
COC1=C(S)C=NC1S>>COC1=CN=CC1=S.S  2.74 ± 0.03  0.95 ± 0.03
COC1=C(S)C=NC1S>>COC1=C(S)CN2SC12  3.18 ± 0.09  0.86 ± 0.03
C[C@@]1(N)O[C@H]1[SiH3]>>CC(=N)C(O)[SiH3]  1.31 ± 0.02  -0.62 ± 0.02
C[C@@]1(N)O[C@H]1[SiH3]>>CC(=N)OC[SiH3]  2.27 ± 0.02  -0.68 ± 0.02
C[C@@]1(N)O[C@H]1[SiH3]>>CC(=[NH2+])C(O)[SiH2-]  2.51 ± 0.02  0.57 ± 0.02
C[C@@]1(N)O[C@H]1[SiH3]>>CC(=O)C(N)[SiH3]  2.58 ± 0.09  -0.89 ± 0.02
CNOC(O)=S.NNC(N)S>>CNO[C@@](O)(S)N[C@@H](S)NN  1.62 ± 0.03  -0.06 ± 0.03
C=CC(F)F.CCC(N)P>>CC[C@@H](P)[C@@H](CN)C(F)F  3.21 ± 0.09  -1.01 ± 0.03
C=C=C[C@@H]1OCN(C)[C@H]1C>>C=C/C=C/OCN(C)C=C  2.51 ± 0.03  -0.10 ± 0.03
C=C=C[C@@H]1OCN(C)[C@H]1C>>C#C/C=C/OCN(C)CC  3.27 ± 0.03  0.73 ± 0.03
C=C=C[C@@H]1OCN(C)[C@H]1C>>C=C=CC(C=C)OCNC  3.74 ± 0.03  0.74 ± 0.03
CC(C)(F)P(N)OCO>>C=O.CC(C)(F)P(N)O  2.11 ± 0.03  0.60 ± 0.03
CC(C)(F)P(N)OCO>>CC(C)(OCO)P(N)F  2.28 ± 0.03  -0.17 ± 0.03
CC(C)(F)P(N)OCO>>C=C(C)P(N)OCO.F  2.36 ± 0.03  0.69 ± 0.03
CC(C)(F)P(N)OCO>>CC(C)(F)P=N.OCO  2.50 ± 0.03  1.86 ± 0.03
CC(C)(F)P(N)OCO>>CC(C)(F)PN.O=CO  3.09 ± 0.03  0.68 ± 0.03
CC(C)(F)P(N)OCO>>CC(C)F.N=POCO  3.76 ± 0.03  0.68 ± 0.03